Isomers, calculated energies in kcal/mol (electronic energies, gas phase; best shapes found; ±0.5 kcal/mol)

isomer,energy
O=C1COC(F)C1,0
O=C/C(O)=C\CF,15
O=C(/C=C/F)CO,15
O/C=C(O)\C=C\F,28
O=C1COC1CF,30
OCC1=CC(F)O1,41